Calculated reactions, lowest barriers found (electronic energies, gas phase; reactants and products apart)

Start: CC(=N)[SiH3].[SiH4]
1. CC([SiH3])N[SiH3]; ΔE -34.8 ± 0.3 kcal/mol, barrier 45.5 ± 0.4 kcal/mol
2. N=C([SiH3])C[SiH3].[H][H]; ΔE 5.5 ± 0.3 kcal/mol, barrier 81.3 ± 0.4 kcal/mol
Start: CNC=C1CC1.C[C@H]1C[C@@]1(S)Cl
1. CN[C@@H](S[C@@]1(Cl)C[C@@H]1C)C1CC1; ΔE -34.0 ± 0.8 kcal/mol, barrier 13.7 ± 0.9 kcal/mol
2. CNCC1(S[C@@]2(Cl)C[C@@H]2C)CC1; ΔE -33.2 ± 0.8 kcal/mol, barrier 52.6 ± 0.8 kcal/mol
Start: N[Si](N)(Br)C1COC=C1F
1. N[Si](N)(Br)C/C=C(/F)C=O; ΔE -6.6 ± 0.7 kcal/mol, barrier 49.0 ± 2.1 kcal/mol
2. FC1=CCOC1.N=[Si](N)Br; ΔE 51.5 ± 0.7 kcal/mol, barrier 62.2 ± 0.7 kcal/mol
3. N[Si](N)(Br)[C@H]1C=[O+][CH-][C@H]1F; ΔE 36.5 ± 0.7 kcal/mol, barrier 69.1 ± 0.7 kcal/mol
4. C=C(/C(F)=C\O)[Si](N)(N)Br; ΔE -1.5 ± 0.7 kcal/mol, barrier 75.7 ± 0.7 kcal/mol